Easiest reactions found, calculated (electronic energies, gas phase; products apart; closed-shell steps only; from a machine-learned potential)

{
  "reactant": "CC(=O)NCNC(=O)CN",
  "reactions_kj_mol": [
    {
      "product": "C=NC(=O)CN.CC(=N)O",
      "barrier": 195,
      "reaction_energy": 187,
      "error": 3
    },
    {
      "product": "C=NC(C)=O.N=C(O)CN",
      "barrier": 197,
      "reaction_energy": 186,
      "error": 3
    },
    {
      "product": "CC(=O)NCNC1(O)CN1",
      "barrier": 270,
      "reaction_energy": 164,
      "error": 3
    },
    {
      "product": "C=C(O)NCNC(=O)CN",
      "barrier": 289,
      "reaction_energy": 114,
      "error": 3,
      "type": "[1,3] hydrogen shift"
    },
    {
      "product": "C.NCC(=O)NCN=C=O",
      "barrier": 381,
      "reaction_energy": 86,
      "error": 3,
      "type": "loss of methane"
    }
  ]
}

* * *

{
  "reactant": "O=C=C=C1NCS1",
  "reactions_kj_mol": [
    {
      "product": "C=[NH+]C([S-])=C=C=O",
      "barrier": 141,
      "reaction_energy": 73,
      "error": 2,
      "type": "ring opening"
    },
    {
      "product": "C=S.N=C=C=C=O",
      "barrier": 203,
      "reaction_energy": 93,
      "error": 2,
      "type": "retro-[2+2] cycloaddition"
    },
    {
      "product": "O=C=CC1=NCS1",
      "barrier": 212,
      "reaction_energy": -37,
      "error": 2,
      "type": "[1,3] hydrogen shift"
    }
  ]
}

* * *

{
  "reactant": "CN(N)[C@@](C)(S)[C@H](N)F",
  "reactions_kj_mol": [
    {
      "product": "C[NH+](N)C(C)([S-])C(N)F",
      "barrier": 132,
      "reaction_energy": 48,
      "error": 3,
      "type": "[1,3] hydrogen shift"
    },
    {
      "product": "CN(N)C(C)(S)C=N.F",
      "barrier": 181,
      "reaction_energy": 72,
      "error": 3,
      "type": "loss of hydrogen fluoride"
    },
    {
      "product": "CC(=S)C(N)F.CNN",
      "barrier": 346,
      "reaction_energy": 88,
      "error": 3
    }
  ]
}

* * *

{
  "reactant": "CC(C=O)N=[N+]=[N-]",
  "reactions_kj_mol": [
    {
      "product": "CC(=N)C=O.N#N",
      "barrier": 160,
      "reaction_energy": -234,
      "error": 9,
      "type": "loss of nitrogen"
    },
    {
      "product": "C/N=C\\C=O.N#N",
      "barrier": 177,
      "reaction_energy": -168,
      "error": 9,
      "type": "loss of nitrogen"
    },
    {
      "product": "C/C=N/C=O.N#N",
      "barrier": 177,
      "reaction_energy": -236,
      "error": 9,
      "type": "loss of nitrogen"
    },
    {
      "product": "C/C=N\\C=O.N#N",
      "barrier": 180,
      "reaction_energy": -230,
      "error": 9,
      "type": "loss of nitrogen"
    },
    {
      "product": "C=CC=O.[N-]=[N+]=N",
      "barrier": 180,
      "reaction_energy": 69,
      "error": 2
    },
    {
      "product": "C/C(C[O-])=N/[N+]#N",
      "barrier": 203,
      "reaction_energy": 122,
      "error": 2,
      "type": "[1,2] hydrogen shift"
    },
    {
      "product": "C/C(C=O)=N/N=N",
      "barrier": 241,
      "reaction_energy": 44,
      "error": 2,
      "type": "[1,4] hydrogen shift"
    },
    {
      "product": "CC=C=O.[N-]=[N+]=N",
      "barrier": 247,
      "reaction_energy": 72,
      "error": 2
    },
    {
      "product": "C/C=N\\N=N/C=O",
      "barrier": 253,
      "reaction_energy": 57,
      "error": 2,
      "type": "[1,4] shift of a group"
    }
  ]
}

* * *

{
  "reactant": "C[Si](C)(C)CCN=[N+]=[N-]",
  "reactions_kj_mol": [
    {
      "product": "C=C[Si](C)(C)C.[N-]=[N+]=N",
      "barrier": 170,
      "reaction_energy": 82,
      "error": 3
    },
    {
      "product": "C[Si](C)(C)CC=N.N#N",
      "barrier": 173,
      "reaction_energy": -223,
      "error": 9,
      "type": "loss of nitrogen"
    },
    {
      "product": "C[Si](C)(C)N1CC1.N#N",
      "barrier": 177,
      "reaction_energy": -194,
      "error": 9,
      "type": "loss of nitrogen"
    },
    {
      "product": "C[Si](C)(C)N1CCN=N1",
      "barrier": 221,
      "reaction_energy": -86,
      "error": 3
    },
    {
      "product": "C=C.C[Si](C)(C)N=[N+]=[N-]",
      "barrier": 226,
      "reaction_energy": -3,
      "error": 3,
      "type": "loss of ethylene"
    }
  ]
}

* * *

{
  "reactant": "C=N/C(O)=C(\\CC)C(O)P",
  "reactions_kj_mol": [
    {
      "product": "C=NC(=O)/C(=C\\P)CC.O",
      "barrier": 142,
      "reaction_energy": -2,
      "error": 3,
      "type": "loss of water"
    },
    {
      "product": "C/N=C(\\O)C1(C(O)P)CC1",
      "barrier": 330,
      "reaction_energy": -1,
      "error": 9
    },
    {
      "product": "OC1=NCCC[C@@H]1[C@@H](O)P",
      "barrier": 392,
      "reaction_energy": -107,
      "error": 3
    }
  ]
}

* * *

{
  "reactant": "O=C[C@@H]1CC[C@@H](CO)O1",
  "reactions_kj_mol": [
    {
      "product": "O=C(CO)CC/C=C\\O",
      "barrier": 262,
      "reaction_energy": 7,
      "error": 2
    },
    {
      "product": "O=C=CCCC(O)CO",
      "barrier": 340,
      "reaction_energy": 36,
      "error": 2
    },
    {
      "product": "O=CC(O)C/C=C/CO",
      "barrier": 346,
      "reaction_energy": 46,
      "error": 2
    },
    {
      "product": "OC[C@H]1O[C@H]2C[C@@H]1[C@@H]2O",
      "barrier": 414,
      "reaction_energy": 102,
      "error": 2
    }
  ]
}

* * *

{
  "reactant": "CCN(CC(=O)Br)OC",
  "reactions_kj_mol": [
    {
      "product": "Br.CCN(C=C=O)OC",
      "barrier": 181,
      "reaction_energy": 144,
      "error": 3,
      "type": "loss of hydrogen bromide"
    },
    {
      "product": "CC/N=C/C(=O)Br.CO",
      "barrier": 237,
      "reaction_energy": -66,
      "error": 3,
      "type": "loss of methanol"
    },
    {
      "product": "C/C=N/CC(=O)Br.CO",
      "barrier": 241,
      "reaction_energy": -73,
      "error": 3,
      "type": "loss of methanol"
    },
    {
      "product": "C/C=N/OC.C=C(O)Br",
      "barrier": 270,
      "reaction_energy": 104,
      "error": 3
    }
  ]
}

* * *

{
  "reactant": "CNC(=O)C(N)CN",
  "reactions_kj_mol": [
    {
      "product": "C/N=C(/O)C(N)CN",
      "barrier": 213,
      "reaction_energy": 82,
      "error": 2,
      "type": "[1,3] hydrogen shift"
    },
    {
      "product": "CN.NC1CNC1=O",
      "barrier": 289,
      "reaction_energy": 137,
      "error": 2,
      "type": "loss of methylamine"
    },
    {
      "product": "CN/C(O)=C(\\N)CN",
      "barrier": 291,
      "reaction_energy": 113,
      "error": 2,
      "type": "[1,3] hydrogen shift"
    },
    {
      "product": "CN.CNC(=O)C=N",
      "barrier": 303,
      "reaction_energy": 104,
      "error": 9,
      "type": "loss of methylamine"
    },
    {
      "product": "C[NH2+]/C([O-])=C(/N)CN",
      "barrier": 343,
      "reaction_energy": 180,
      "error": 2,
      "type": "[1,3] hydrogen shift"
    }
  ]
}

* * *

{
  "reactant": "C=C(OC)N(C)C(C)(C)OC",
  "reactions_kj_mol": [
    {
      "product": "COC1(C)COC(C)(C)N1C",
      "barrier": 327,
      "reaction_energy": -84,
      "error": 3
    },
    {
      "product": "C#CN(C)C(C)(C)OC.CO",
      "barrier": 331,
      "reaction_energy": 154,
      "error": 3,
      "type": "loss of methanol"
    },
    {
      "product": "C.C=C(OC)N(C)C(=C)OC",
      "barrier": 383,
      "reaction_energy": 74,
      "error": 3,
      "type": "loss of methane"
    }
  ]
}

* * *

{
  "reactant": "N#CCCNC(=O)C(N)F",
  "reactions_kj_mol": [
    {
      "product": "F.N#CCCNC(=O)C=N",
      "barrier": 194,
      "reaction_energy": 51,
      "error": 3,
      "type": "loss of hydrogen fluoride"
    },
    {
      "product": "N#CCCN[C@@]1(O)N[C@H]1F",
      "barrier": 250,
      "reaction_energy": 182,
      "error": 3
    },
    {
      "product": "N[C@@H](F)[C@]1(O)N=C=CCN1",
      "barrier": 279,
      "reaction_energy": 260,
      "error": 3
    },
    {
      "product": "C=C=N.C=NC(=O)C(N)F",
      "barrier": 294,
      "reaction_energy": 255,
      "error": 3
    },
    {
      "product": "N#CCCN/C(O)=C(/N)F",
      "barrier": 303,
      "reaction_energy": 116,
      "error": 3,
      "type": "[1,3] hydrogen shift"
    }
  ]
}

* * *

{
  "reactant": "CO[C@@]1(C)SCCC[C@@H]1F",
  "reactions_kj_mol": [
    {
      "product": "CO[C@H](C)[C@@H](F)CCC=S",
      "barrier": 303,
      "reaction_energy": 92,
      "error": 9
    },
    {
      "product": "CO/C(C)=C(\\F)CCCS",
      "barrier": 314,
      "reaction_energy": 104,
      "error": 3
    },
    {
      "product": "C=CC[C@H](F)[C@](C)(S)OC",
      "barrier": 348,
      "reaction_energy": 98,
      "error": 9
    }
  ]
}